Isomers, calculated energies in kJ/mol (gas phase, electronic energies; best shapes found; ±2 kJ/mol)

COC(Cl)CC#CCl  0
CO/C(Cl)=C1/CC1Cl  11
COCC(Cl)C#CCl  34

---

C=CC#C/N=C/Cl  0
[C-]#[N+]C(Cl)C#CC  18
CC#CC1=NC1Cl  43
C=C=C=C=NCCl  54
CC#CC1(Cl)C=N1  68
CC(Cl)=C=C1C=N1  108
C=C=C=C1NC1Cl  118